Computed reactant, transition state and product (gas phase, electronic energies; ±0.6 kcal/mol)

C[C@@H]1BC[C@](C)(CF)C1 → BCC(C)(/C=C/C)CF

23
reactant, positions in Å
C 0.31 1.79 -2.22
C 0.58 0.75 -1.14
B 0.48 -0.77 -1.49
C -0.24 -1.50 -0.30
C -0.26 -0.46 0.84
C 1.00 -0.58 1.69
C -1.48 -0.61 1.73
F -1.48 -1.85 2.36
C -0.32 0.89 0.11
H 0.98 1.64 -3.08
H 0.46 2.80 -1.85
H -0.71 1.72 -2.59
H 1.63 0.85 -0.82
H 0.86 -1.28 -2.50
H -1.26 -1.64 -0.68
H 0.10 -2.49 -0.01
H 1.04 -1.55 2.18
H 1.03 0.20 2.45
H 1.90 -0.48 1.07
H -1.49 0.15 2.51
H -2.40 -0.54 1.14
H -0.03 1.72 0.76
H -1.34 1.08 -0.22

23
transition state, 39.3 kcal/mol above the reactant
C 0.92 1.90 -1.97
C 0.79 0.73 -1.03
B -0.35 -0.49 -1.42
C -0.09 -1.58 -0.26
C -0.25 -0.50 0.85
C 0.85 -0.44 1.90
C -1.60 -0.61 1.53
F -1.66 -1.76 2.30
C -0.27 0.71 -0.08
H 1.48 1.62 -2.86
H 1.44 2.74 -1.50
H -0.06 2.24 -2.29
H 1.69 0.21 -0.76
H -0.53 -0.45 -2.60
H -0.81 -2.39 -0.14
H 0.91 -2.02 -0.26
H 0.83 -1.34 2.51
H 0.72 0.42 2.56
H 1.83 -0.36 1.43
H -1.78 0.24 2.19
H -2.40 -0.67 0.79
H -0.89 1.59 0.08
H -1.43 0.06 -1.02

23
product, 24.4 kcal/mol relative to the reactant
C 0.90 2.51 -1.60
C 0.65 1.15 -1.03
B -0.43 -1.55 -1.62
C 0.18 -1.57 -0.18
C -0.21 -0.43 0.76
C 0.55 -0.56 2.09
C -1.70 -0.45 1.05
F -2.07 -1.65 1.65
C 0.09 0.92 0.16
H 0.38 2.63 -2.55
H 1.97 2.66 -1.79
H 0.57 3.29 -0.92
H 0.96 0.31 -1.65
H 0.17 -2.03 -2.53
H -0.19 -2.51 0.26
H 1.27 -1.68 -0.20
H 0.29 -1.51 2.58
H 0.29 0.25 2.77
H 1.62 -0.54 1.92
H -1.97 0.35 1.73
H -2.28 -0.36 0.13
H -0.17 1.77 0.77
H -1.52 -1.13 -1.83

Changing bonds at start, saddle and product (Å; atoms numbered as listed): C2–B3 1.57, 1.71, 2.96; C9–H23 1.10, 1.63, 3.27; B3–H23 2.89, 1.27, 1.19